Isomers by computed energy, kcal/mol (gas phase, electronic energies; best shapes found; ±0.8 kcal/mol)

isomer,energy
CC(=O)C(=O)CCC(=O)F,0.0
CC(=O)C1=CCC(O)(F)O1,9.7
CC1(O)OC(F)=CCC1=O,18.4
CC(=O)C1(O)CC=C(F)O1,21.4
CC1(O)O/C1=C/CC(=O)F,37.1

---

isomer,energy
CC(=O)NC(=O)CCC(=O)CCl,0.0
C/C(O)=N\C(=O)CCC(=O)CCl,10.9
CC(=O)NC1(O)CC=C(CCl)O1,11.9
CC(=O)NC(=O)CC/C(O)=C\Cl,12.5
CC(=O)/N=C(/O)CCC(=O)CCl,13.2